Lowest calculated barriers found (gas phase, electronic energies; products apart; from a machine-learned potential, ±1.9 kJ/mol)

From CC1=CNC1=S

| product | reaction energy (kJ/mol) | barrier (kJ/mol) |
|---|---|---|
| CC(=C=S)C=N | -44 | 70 |
| C#CC.N=C=S | 26 | 208 |
| CC1=CN=C1S | 119 | 256 |
| C=C1[C@@H]2N[C@]12S | 182 | 288 |

From N=CC(O)(O)C1CN(O)C1

| product | reaction energy (kJ/mol) | barrier (kJ/mol) |
|---|---|---|
| N=CC(=O)C1CN(O)C1.O | 43 | 204 |
| N=CC(O)(O)C1C=NC1.O | -75 | 279 |
| CC(CN=O)C(O)(O)C=N | -13 | 409 |